Lowest calculated barriers found (gas phase, no zero-point energy; products apart; closed-shell steps only; ±0.03 eV)

**O=CCCCOc1ccccc1**
  C=CCC=O.O=C1C=CC=CC1   barrier 2.69 eV; ΔE = +1.57 eV

**COC(C)(F)CC(C)(O)O**
  C=C(CC(C)(O)O)OC.F   barrier 1.74 eV; ΔE = +0.83 eV  (loss of hydrogen fluoride)
  COC(C)(F)CC(C)=O.O   barrier 2.13 eV; ΔE = +0.47 eV  (loss of water)
  CO/C(C)=C\C(C)(O)O.F   barrier 2.32 eV; ΔE = +1.05 eV  (loss of hydrogen fluoride)
  C=C(F)CC(C)(O)O.CO   barrier 3.13 eV; ΔE = +1.26 eV  (loss of methanol)
  COC(C)(F)/C=C(\C)O.O   barrier 3.23 eV; ΔE = +0.97 eV  (loss of water)
  CC(=O)O.COC(C)(C)F   barrier 3.55 eV; ΔE = -0.04 eV  (loss of acetic acid)
  C.COC(C)(F)CC(=O)O   barrier 3.79 eV; ΔE = -0.03 eV  (loss of methane)
  CO[C@](C)(F)[C@](C)(O)CO   barrier 4.89 eV; ΔE = +0.48 eV

**C/C=C/C(O)(S)OC(C)(C)C**
  C/C=C/C(=O)OC(C)(C)C.S   barrier 0.98 eV; ΔE = -0.58 eV  (loss of hydrogen sulfide)
  C/C=C/C(=S)OC(C)(C)C.O   barrier 1.72 eV; ΔE = -0.15 eV  (loss of water)

**C=C(C)C(CBr)CC=O**
  C=C1C[C@H](O)C[C@H]1CBr   barrier 1.91 eV; ΔE = -0.28 eV
  C=C1C[C@H](O)C[C@@H]1CBr   barrier 1.94 eV; ΔE = -0.29 eV
  C=COC/C(C)=C/CBr   barrier 2.34 eV; ΔE = +0.74 eV  ([3,3] sigmatropic shift)
  C=C(C)C(Br)CCC=O   barrier 2.89 eV; ΔE = -0.09 eV
  C[C@H]1COC=C[C@@H]1CBr   barrier 2.96 eV; ΔE = -0.23 eV
  C=C(C)C(/C=C/O)CBr   barrier 3.09 eV; ΔE = +0.44 eV  ([1,3] hydrogen shift)
  C=C=O.CC(C)=CCBr   barrier 3.13 eV; ΔE = +0.87 eV  (loss of ketene)
  C[C@]12CO[C@H]1C[C@@H]2CBr   barrier 3.43 eV; ΔE = +1.04 eV